Computed reactions and their energies (electronic energies, gas phase; reactants and products apart; closed-shell steps only; machine-learned potential, ±0.7 kcal/mol)

reaction, reaction energy (kcal/mol)
C=C1OC1(C)Cl.CC1CP1 -> C[C@H]1CP1[C@]1(C)O[C@@]1(C)Cl | -37.8
CC1C=C(F)CO1 -> C=C/C=C(/F)CO | 6.7
CC1C=C(F)CO1 -> C/C=C\C(F)C=O | 1.2
CC1C=C(F)CO1 -> C.Fc1ccoc1 | 5.5
CC1C=C(F)CO1 -> F[C@H]1CO[C@@H]2C[C@H]12 | 10.9
Cc1csc(S)c1 -> CC1=CS[C@H]2S[C@@H]12 | 14.3
Cc1csc(S)c1 -> CC1=CSC(=S)C1 | 7.3
Cc1csc(S)c1 -> C/C(C=C=S)=C/S | 34.4
Cc1csc(S)c1 -> CC1=CC(=S)SC1 | 1.5
Cc1csc(S)c1 -> CC(=C=CS)C=S | 45.3
CCC1=C(C)CC=C1CN -> CCC1=C(CN)C=CC1C | 2.6
CCC1=C(C)CC=C1CN -> CCC1=C(CN)CC=C1C | 0.1
CCC1=C(C)CC=C1CN -> CC1CC=C(CN)C12CC2 | 13.3
CC(N)(O)O.NC(N)=C1CC1 -> CC(N)(O)O.N=C(N)C1CC1 | -19.6
CC(O)/C=C/O.O=NNCCO -> C[C@H](O)C[C@@H](O)N(CCO)N=O | -26.9
CCB(C)/C=C(\C)C(C)C=N -> CC[B-]12[NH+]=CC(C)C1(C)C2C | -7.7
CCB(C)/C=C(\C)C(C)C=N -> C#N.CCB(C)/C=C(\C)CC | 8.2
C/C(N)=C1\CCC1(C)C#CO -> CC(=N)[C@]12CC[C@@]1(C)/C2=C\O | -10.6
C/C(N)=C1\CCC1(C)C#CO -> C[C@H](N)[C@@]12CC[C@]1(C)C2=C=O | -11.0